Reactions found by calculation (electronic energies, gas phase; ±0.6 kcal/mol)

C[NH:1]/C(S)=C\C(N)=[C:2]=O>>C/[N:1]=C(S)/C=C(/N)[CH:2]=O
broken N1-H3; formed C2-H3
Ea = 17.6 kcal/mol   ΔE = -20.5 kcal/mol

C[NH:1]/C(=C\C(N)=C=O)[SH:2]>>C[NH2+:1]/C(=C\C(N)=C=O)[S-:2]
broken S2-H3; formed N1-H3
Ea = 30.1 kcal/mol   ΔE = 13.7 kcal/mol

CN/C([SH:1])=[CH:2]\C(N)=[C:3]=[O:4]>>CNC(=[S:1])[CH:2]1C(N)=[C:3]1[OH:4]
broken S1-H5; formed C2-C3, O4-H5
Ea = 37.8 kcal/mol   ΔE = 11.4 kcal/mol

CN/C([SH:1])=[CH:2]\C(N)=C=O>>CNC(=[S:1])[CH2:2]C(N)=C=O
broken S1-H3; formed C2-H3
Ea = 38.0 kcal/mol   ΔE = -19.6 kcal/mol

NC(/C=C(/S)[NH:2][CH3:1])=[C:3]=O>>N/C(=C/C(S)=[NH:2])[C:3](=O)[CH3:1]
broken C1-N2; formed C1-C3
Ea = 53.3 kcal/mol   ΔE = -28.2 kcal/mol